Calculated relative energies of isomers, kcal/mol (gas phase, electronic energies; best shapes found)

isomer,energy
C=C1OC(=O)[C@@H](C)[C@]1(C)O,0.0
C=C1C(=O)O[C@@H](C)[C@@]1(C)O,1.2 ± 0.4
CC(=O)C(C)(O)C(C)=C=O,16.9 ± 0.4
C=C(O)C(C)(O)C(C)=C=O,30.2 ± 0.4

isomer,energy
O=C1CCC(F)N1,0.0
O=C1CC(F)CN1,7.1 ± 0.5
OC1=NC(F)CC1,13.7 ± 0.5
CCC(F)N=C=O,14.4 ± 0.5
N=CCCC(=O)F,18.2 ± 0.5
CCC(=O)/N=C\F,24.8 ± 0.5
N=C(F)CCC=O,25.1 ± 0.5
OC1=CCC(F)N1,26.6 ± 0.5
NC(F)CC=C=O,33.8 ± 0.5

isomer,energy
COC1CCOC1,0.0
C=CC(CO)OC,7.7 ± 0.3
CO[C@@H]1CO[C@@H]1C,15.2 ± 0.3

isomer,energy
CS(=O)(=O)C1CCC(=O)N1,0.0
CS(=O)(=O)C1CCC(O)=N1,8.5 ± 0.7
CS(=O)(=O)C1CC=C(O)N1,27.5 ± 0.7
CS(=O)(=O)C(=N)CCC=O,29.2 ± 0.7
CS(=O)(=O)C(N)CC=C=O,34.2 ± 0.7
CS(=O)(O)=C1CCC(=O)N1,53.9 ± 0.7

isomer,energy
O=C1CCC2CCCN12,0.0
C[C@@H]1C[C@H]2C[C@@H]1C(=O)N2,1.8 ± 0.6
C=CCC1CCC(=O)N1,12.2 ± 0.6
C=C/C=C/CCC(=N)O,34.1 ± 0.6
C=CCC(=N)CCC=O,41.1 ± 0.6
C=CCC(N)CC=C=O,49.2 ± 0.6
C1COC2=NC(C1)CC2,50.3 ± 0.6

isomer,energy
O=C1CCC(c2cccs2)N1,0.0
NC(=O)C/C=C/c1cccs1,10.4 ± 0.8
O=C1CC/C(=C2/C=CCS2)N1,10.4 ± 0.8
CCC(N=C=O)c1cccs1,11.4 ± 0.8
CCC(=O)/N=C/c1cccs1,17.1 ± 0.8
N=C(CCC=O)c1cccs1,25.7 ± 0.8